Loss of methanethiol: 6 computed examples (gas phase, electronic energies; products apart; closed-shell steps only; ±0.03 eV)

barrier, reaction energy in eV
CSC(O)(Cl)C1CCCC1 → CS.O=C(Cl)C1CCCC1: 1.87, 0.21
CC#C[C@H]1N[C@H]1SC → CC#CC1C=N1.CS: 2.91, 1.34
CS[C@H]1N[C@@H]1[Si](C)(C)C → CS.C[Si](C)(C)C1C=N1: 2.94, 1.44
C#CCC(C)(OC(=C)Cl)SC → C#CCC(=C)OC(=C)Cl.CS: 2.74, 1.06
CCC([SiH3])/C(CS)=N/O → CCC([SiH3])C#[N+][O-].CS: 3.33, 1.44
CS[C@H]1N[C@H]1c1cccs1 → C1=NC1c1cccs1.CS: 2.86, 1.26